Calculated relative energies of isomers, kcal/mol (gas phase, no zero-point energy; best shapes found)

C/C=C1/CC=C[SiH2]1 < C=C[SiH2]C1=CCC1 < C=CC1([SiH3])C=CC1 < C=C/C=C1/[SiH2]C1C < C[C@@H]1[SiH2][C@@]12C=CC2 < CC([SiH3])C1=CC=C1
0.0, 27.4 ± 0.5, 35.4 ± 0.5, 38.1 ± 0.5, 45.9 ± 0.5, 66.9 ± 0.5

N=C(Cl)CCCCl < N=CCC(Cl)CCl < N=CC(Cl)CCCl < NC1[C@@H](Cl)C[C@@H]1Cl
0.0, 7.2 ± 0.5, 7.4 ± 0.5, 12.7 ± 0.5

CCOC=C=CC(C)=O < CCOC1=C=CC(C)O1 < C=CC(O)C#COCC < CCOC#C[C@@H]1O[C@H]1C < C/C=[O+]\[CH-]C#COCC
0.0, 20.9 ± 0.4, 29.2 ± 0.4, 35.7 ± 0.4, 75.4 ± 0.4

O=C1CC=NCS1 < OC1=CC=NCS1 < S=C1CC=NCO1 < O=CC/C=N\C=S < O=C=C/C=N\CS < C=NC1CC(=S)O1 < O=C1C[C]NCS1
0.0, 9.9 ± 0.5, 12.4 ± 0.5, 23.9 ± 0.5, 26.3 ± 0.5, 26.7 ± 0.5, 36.2 ± 0.5

CC1CCCB1O < C=C(C)B(O)CC < CCB1OC1(C)C
0.0, 11.3 ± 0.5, 34.0 ± 0.5

CN[C][C@H]1O[C@@H](C)C[C@]1(C)O < CNC#CO[C@@H](C)C[C@H](C)O < C/N=C\[C]O[C@@H](C)C[C@H](C)O < C=[NH+]/[C-]=C/O[C@@H](C)C[C@H](C)O
0.0, 21.8 ± 0.8, 39.1 ± 0.8, 41.0 ± 0.8